Computed barriers for different R in [R]C1=CC1 with bromide (electronic energies, gas phase; relative to the pair in contact; lowest routes found)

R = acetyl: CC(=O)C1=CC1.[Br-] → [CH-]=C(CBr)C(C)=O

| R | barrier (eV) | reaction energy (eV) |
|---|---|---|
| methoxymethyl | 1.60 ± 0.09 | 1.23 ± 0.02 |
| trimethylsilyl | 1.85 ± 0.02 | 1.39 ± 0.03 |
| 2-thienyl | 1.73 ± 0.09 | 1.08 ± 0.03 |
| 4-chlorophenyl | 1.82 ± 0.09 | 1.18 ± 0.03 |
| hydroxymethyl | 1.76 ± 0.02 | 1.14 ± 0.02 |
| methoxycarbonyl | 1.52 ± 0.02 | 0.87 ± 0.02 |
| carboxymethyl | 1.53 ± 0.03 | 1.14 ± 0.03 |
| 2-oxopropyl | 1.49 ± 0.03 | 1.21 ± 0.03 |
| acetyl | 1.74 ± 0.03 | 0.94 ± 0.02 |
| isopropenyl | 1.78 ± 0.09 | 1.29 ± 0.02 |
| benzyl | 1.64 ± 0.03 | 1.28 ± 0.04 |